Substituent effects on [R]CC(CN)CCO, computed (electronic energies, gas phase; products apart; closed-shell steps only; lowest routes found; ±3 kJ/mol)

R = hydroxy: NCC(CO)CCO → C=N.OCCCCO

barrier, reaction energy (kJ/mol)
- acetamido  466  116
- ethyl  439  86
- dihydroxyboryl  453  108
- allyl  442  90
- hydroxymethyl  447  92
- H  448  104
- hydroxy  447  94